Partners for OCCCF: lowest calculated barriers found (gas phase, electronic energies; relative to separate molecules; products apart, ions in contact; closed-shell steps only)

- methylenetrimethylphosphorane → CP(C)(C)(C)OCCCF (barrier -1 ± 3 kJ/mol, reaction energy -97 ± 3 kJ/mol)
- phosphaethene → CPOCCCF (barrier 110 ± 2 kJ/mol, reaction energy -154 ± 2 kJ/mol)
- formonitrile oxide → O/N=C\OCCCF (barrier 114 ± 2 kJ/mol, reaction energy -114 ± 2 kJ/mol)
- N,N-dimethylvinylamine → CC(OCCCF)N(C)C (barrier 143 ± 3 kJ/mol, reaction energy -71 ± 3 kJ/mol)
- dimethylborane → CB(C)C(CO)CF.[H][H] (barrier 143 ± 2 kJ/mol, reaction energy 12 ± 2 kJ/mol)
- hydrogen bromide → F.OCCCBr (barrier 173 ± 2 kJ/mol, reaction energy -35 ± 2 kJ/mol)
- imidazole → FCCCOC1NC=CN1 (barrier 179 ± 3 kJ/mol, reaction energy 47 ± 3 kJ/mol)
- methyl vinyl ether → COC(C)OCCCF (barrier 188 ± 3 kJ/mol, reaction energy -83 ± 3 kJ/mol)
- vinyl alcohol → CC(O)OCCCF (barrier 199 ± 2 kJ/mol, reaction energy -97 ± 2 kJ/mol)
- 1-methoxybutadiene → C=CCC(OC)OCCCF (barrier 203 ± 3 kJ/mol, reaction energy -66 ± 3 kJ/mol)
- isoprene → CC(C)=CCOCCCF (barrier 214 ± 3 kJ/mol, reaction energy -52 ± 3 kJ/mol)
- dimethylamine → CN(C)CCCO.F (barrier 218 ± 3 kJ/mol, reaction energy -28 ± 2 kJ/mol)
- 1,3-butadiene → C/C=C\CC(O)CCF (barrier 220 ± 9 kJ/mol, reaction energy -99 ± 3 kJ/mol)
- trimethylamine → C[N+](C)(C)CCCO.[F-] (barrier 233 ± 3 kJ/mol, reaction energy 23 ± 3 kJ/mol)
- ammonia → F.NCCCO (barrier 280 ± 2 kJ/mol, reaction energy -17 ± 2 kJ/mol)
- boron trifluoride → F.OCCC(F)B(F)F (barrier 290 ± 3 kJ/mol, reaction energy 153 ± 3 kJ/mol)